Computed reactions, easiest found (gas phase, no zero-point energy; reactants and products apart; closed-shell steps only; machine-learned potential)

**O=CCCC1CCC1**
→ OCCCC1C=CC1: activation energy 60.7 ± 0.3 kcal/mol, ΔE 16.5 ± 0.3 kcal/mol
→ C=C.C=CCCC=O: activation energy 68.7 ± 2.0 kcal/mol, ΔE 22.6 ± 0.3 kcal/mol
→ O/C=C/CC1CCC1: activation energy 71.4 ± 0.3 kcal/mol, ΔE 8.6 ± 0.3 kcal/mol
→ O/C=C\CC1CCC1: activation energy 73.7 ± 0.3 kcal/mol, ΔE 8.3 ± 0.3 kcal/mol
→ C=CC1CCC1.C=O: activation energy 77.1 ± 0.3 kcal/mol, ΔE 31.5 ± 0.3 kcal/mol
→ CC/C=C/CCC=O: activation energy 79.2 ± 2.0 kcal/mol, ΔE -5.1 ± 0.3 kcal/mol
→ CC[C@H]1CC[C@H]1C=O: activation energy 98.0 ± 0.3 kcal/mol, ΔE -1.2 ± 0.3 kcal/mol
→ CCC/C=C/CC=O: activation energy 100.7 ± 0.3 kcal/mol, ΔE -4.4 ± 0.3 kcal/mol
**O=C(C[N+](=O)[O-])OO**
→ O=C(/C=[N+](/[O-])O)OO: activation energy 57.8 ± 0.6 kcal/mol, ΔE 5.8 ± 0.6 kcal/mol
→ O=C(/C=[N+](\[O-])O)OO: activation energy 58.8 ± 0.6 kcal/mol, ΔE 9.7 ± 0.6 kcal/mol
→ O=NOCC(=O)OO: activation energy 66.8 ± 0.6 kcal/mol, ΔE -1.2 ± 0.6 kcal/mol
**CC(=O)OO.CCO**
→ CCOC(C)=O.OO: activation energy 38.6 ± 0.3 kcal/mol, ΔE 0.4 ± 0.3 kcal/mol
**C#CC(O)=S.CC1NC1(Br)Br**
→ C#C[C@](O)(S)N1[C@@H](C)C1(Br)Br: activation energy 37.1 ± 0.8 kcal/mol, ΔE -3.0 ± 0.8 kcal/mol
→ C=C=C(O)SN1C(C)C1(Br)Br: activation energy 54.9 ± 0.8 kcal/mol, ΔE 0.1 ± 0.8 kcal/mol
→ CC1(C=C=C(O)S)NC1(Br)Br: activation energy 56.0 ± 0.8 kcal/mol, ΔE -14.0 ± 0.8 kcal/mol
→ OC(S)=C=CCC1NC1(Br)Br: activation energy 63.0 ± 0.8 kcal/mol, ΔE -10.3 ± 0.8 kcal/mol
**NC[C@]1(N)S[C@@H]1OC[SiH3]**
→ N/C=C(\N)C(S)OC[SiH3]: activation energy 36.4 ± 0.6 kcal/mol, ΔE 1.6 ± 0.6 kcal/mol
→ CO[C@H]1S[C@@]1(N)CN[SiH3]: activation energy 56.5 ± 0.6 kcal/mol, ΔE -13.7 ± 0.6 kcal/mol
→ N=C(CN)C(S)OC[SiH3]: activation energy 57.9 ± 0.6 kcal/mol, ΔE 2.0 ± 0.6 kcal/mol
→ NCC(N)(C=O)SC[SiH3]: activation energy 64.7 ± 0.7 kcal/mol, ΔE -15.2 ± 0.6 kcal/mol
**C=C(F)CC#CC**
→ C=C=C1CC1(C)F: activation energy 57.7 ± 0.5 kcal/mol, ΔE 19.7 ± 0.5 kcal/mol
→ CC1=CC=C(F)C1: activation energy 71.5 ± 0.5 kcal/mol, ΔE -28.8 ± 0.5 kcal/mol
→ CC#C[C@H]1C[C@H]1F: activation energy 72.8 ± 0.5 kcal/mol, ΔE 12.0 ± 0.5 kcal/mol
→ C=C=CC#CC.F: activation energy 74.7 ± 0.5 kcal/mol, ΔE 25.4 ± 0.5 kcal/mol
→ C#CCC#CC.F: activation energy 76.3 ± 0.5 kcal/mol, ΔE 29.6 ± 0.5 kcal/mol
→ CC1=CCC(F)=C1: activation energy 81.6 ± 0.5 kcal/mol, ΔE -29.4 ± 0.5 kcal/mol
**O=CCCC1CO1**
→ C1C[C@H]2OC[C@@H]1O2: activation energy 59.7 ± 0.3 kcal/mol, ΔE -20.5 ± 0.3 kcal/mol
→ O=CCCCC=O: activation energy 61.9 ± 2.0 kcal/mol, ΔE -22.2 ± 0.3 kcal/mol
→ O=CC/C=C/CO: activation energy 63.8 ± 0.3 kcal/mol, ΔE -9.0 ± 0.3 kcal/mol
→ CC(=O)CCC=O: activation energy 64.3 ± 2.0 kcal/mol, ΔE -29.9 ± 0.3 kcal/mol
→ O=CC/C=C\CO: activation energy 65.3 ± 0.3 kcal/mol, ΔE -9.2 ± 0.3 kcal/mol
→ CC1CCC(=O)O1: activation energy 68.8 ± 0.3 kcal/mol, ΔE -46.8 ± 0.3 kcal/mol
→ O/C=C/CC1CO1: activation energy 71.8 ± 0.3 kcal/mol, ΔE 9.0 ± 0.3 kcal/mol
→ O=CCC1COC1: activation energy 94.7 ± 0.6 kcal/mol, ΔE 1.2 ± 0.3 kcal/mol
**C/C=C1/C[C@H](N)C[C@H]1O**
→ C=C(CC)C(O)CC=N: activation energy 59.1 ± 0.7 kcal/mol, ΔE 13.3 ± 0.6 kcal/mol
→ C=CC1=CCC(N)C1.O: activation energy 65.3 ± 0.6 kcal/mol, ΔE 9.0 ± 0.6 kcal/mol
→ CC[C@]12C[C@H](N)C[C@H]1O2: activation energy 66.0 ± 0.6 kcal/mol, ΔE 6.2 ± 0.6 kcal/mol
→ C/C=C1/C=CCC1O.N: activation energy 66.6 ± 0.6 kcal/mol, ΔE 10.6 ± 0.6 kcal/mol
→ C/C=C(\C=O)CC(C)N: activation energy 86.6 ± 0.6 kcal/mol, ΔE 3.1 ± 0.6 kcal/mol